Computed activation energies (gas phase, no zero-point energy; machine-learned potential, ±0.8 kcal/mol)

# CCC(C)(CN)C(=N)O

| product | barrier (kcal/mol) | kind |
|---|---|---|
| CCC(C)(CN)C(N)=O | 32.5 | [1,3] hydrogen shift |
| C=N.CC/C(C)=C(/N)O | 47.9 |  |
| CCC(C)(C#N)CN.O | 62.1 | loss of water |
| C=N.CCC(C)C(=N)O | 102.2 |  |


# NC(=O)CC(O)=[OH+]

| product | barrier (kcal/mol) | kind |
|---|---|---|
| N=C(O)CC(O)=[OH+] | 54.7 | [1,3] hydrogen shift |


# C=CC(C#CC)(CC)N=C=O

| product | barrier (kcal/mol) | kind |
|---|---|---|
| C=C/C(C#CC)=C\C.N#CO | 51.9 |  |
| C=C.CC#C/C(=C\C)N=C=O | 56.1 | loss of ethylene |
| C=C=C1[C@@H](C)[C@]1(CC)N=C=O | 56.1 |  |
| C#C.CC=C=C(CC)N=C=O | 69.3 | loss of acetylene |
| C#C.CC#C/C(CC)=N\C=O | 83.7 | loss of acetylene |
| C=C=C1N(C=O)C1(C=C)CC | 83.9 |  |